Lowest calculated barriers found (electronic energies, gas phase; relative to separate molecules; products apart, ions in contact; closed-shell steps only)

# C=NCC(C)C(=C)N(C)O
1. C=NCC/C(=C\C)N(C)O; barrier 1.45 ± 0.03 eV   ΔE 0.02 ± 0.03 eV
2. C=CC(=C)N(C)O.C=NC; barrier 2.63 ± 0.03 eV   ΔE 1.13 ± 0.03 eV
3. C=NCC(C)C(=C)N=C.O; barrier 2.81 ± 0.03 eV   ΔE -0.89 ± 0.03 eV

* * *

# C1C2=C1S2.OCC1(S)C=C1
1. OCC1(S[C@]23C[C@H]2S3)C=C1; barrier 0.38 ± 0.09 eV   ΔE -3.71 ± 0.03 eV

* * *

# COC(=O)/C=C/O.[CH2-][S+](C)C
1. CO/C([O-])=C/C(O)C[S+](C)C; barrier 0.56 ± 0.03 eV   ΔE -0.51 ± 0.03 eV
2. [CH2-][S+](C)CC(CO)C(=O)OC; barrier 1.77 ± 0.03 eV   ΔE -0.96 ± 0.03 eV

* * *

# COC(=O)c1ccc(C(F)F)[nH]1
1. COC(=O)C1=NC(C(F)F)C=C1; barrier 2.44 ± 0.04 eV   ΔE 0.92 ± 0.04 eV

* * *

# OCC1C=CC(c2ccc(C(F)(F)F)cc2)=[NH+]1
1. FC(F)(F)c1ccc(C2=[N+]3CC3C=C2)cc1.O; barrier 2.92 ± 0.05 eV   ΔE 1.62 ± 0.05 eV

* * *

# CC(S)OCCl.CC1CC=N1
1. C[C@H](OCCl)SN1CC[C@H]1C; barrier 3.26 ± 0.04 eV   ΔE -0.60 ± 0.03 eV